Isomers by computed energy, kJ/mol (electronic energies, gas phase; best shapes found; machine-learned potential, ±3 kJ/mol)

isomer,energy
N#C/C=C/CC[SiH](O)Br,0
N#C[C@@]1(Br)CCC[Si@H]1O,70
O[SiH]1CCCC(Br)=C=N1,145
C=CC[SiH](O)C(Br)=C=N,226

isomer,energy
C#C/C(S)=C(/N)CCN,0
C=C=C(S)/C(N)=C/CN,22
C=C=C([S-])C(=[NH2+])CCN,23
C=C=C(S)/C(N)=C\CN,35
C#CC(S)C(=N)CCN,41
C=C=C(S)[C@@]1(N)C[C@H]1N,73